Calculated barriers for different R in [R]CF with hydroxide (hydrogen transfer between molecules) (electronic energies, gas phase; relative to the pair in contact; lowest routes found)

R = acetoxy: CC(=O)OCF.[OH-] → CC(=O)O[CH-]F.O

barrier, kcal/mol
CC(=O)CF.[OH-] → C/C([O-])=C\F.O: 2.5 ± 0.4
CC#CCF.[OH-] → C[C-]=C=CF.O: 3.8 ± 0.4
FCc1ccncc1.[OH-] → FC=C1C=C[N-]C=C1.O: 6.4 ± 0.6
N#Cc1ccc(CF)cc1.[OH-] → N#Cc1ccc([CH-]F)cc1.O: 6.5 ± 0.8
CC(=O)OCF.[OH-] → CC(=O)O[CH-]F.O: 6.7 ± 0.5
CSCF.[OH-] → CS[CH-]F.O: 7.0 ± 0.4
C=C(C)CF.[OH-] → O.[CH2-]/C(C)=C\F: 7.4 ± 0.4
FCc1cccs1.[OH-] → F[CH-]c1cccs1.O: 8.6 ± 0.6
FCc1ccc(F)cc1.[OH-] → F[CH-]c1ccc(F)cc1.O: 9.6 ± 0.7
COc1ccc(CF)cc1.[OH-] → COc1ccc([CH-]F)cc1.O: 9.6 ± 0.8
FCOc1ccccc1.[OH-] → F[CH-]Oc1ccccc1.O: 10.6 ± 0.7
CP(C)CF.[OH-] → CP(C)[CH-]F.O: 10.7 ± 0.4